Lowest calculated barriers found (gas phase, electronic energies; products apart; machine-learned potential)

CSN(N)C1(Br)CCC1=C=O

| product | barrier (kJ/mol) | reaction energy (kJ/mol) | kind |
|---|---|---|---|
| CSN1NC(O)=C2CCC21Br | 192 ± 4 | 21 ± 3 |  |
| CS/[N+](N)=C(/Br)CCC#C[O-] | 207 ± 3 | 174 ± 3 | ring opening |
| NN1SCC(=O)[C@H]2CC[C@@]21Br | 329 ± 3 | -64 ± 3 |  |
| C=C.CSN(N)C(Br)=C=C=O | 342 ± 3 | 126 ± 3 | retro-[2+2] cycloaddition |

---

C/C(S)=N/O

| product | barrier (kJ/mol) | reaction energy (kJ/mol) | kind |
|---|---|---|---|
| CN=C=S.O | 152 ± 2 | -98 ± 2 | loss of water |
| CC#[N+][O-].S | 205 ± 2 | 136 ± 1 | loss of hydrogen sulfide |
| C=C(S)NO | 288 ± 1 | 76 ± 2 | [1,3] hydrogen shift |
| CC#N.OS | 306 ± 2 | -19 ± 2 |  |
| C=C=NO.S | 366 ± 2 | 181 ± 2 | loss of hydrogen sulfide |
| C/N=C(/O)S | 399 ± 2 | -110 ± 2 |  |